Computed reactions, easiest found (electronic energies, gas phase; products apart; ±3 kJ/mol)

# C/C(Br)=C(\C=N)CCO
  C=C(Br)/C(=C\N)CCO   activation energy 135 kJ/mol, reaction energy 20 kJ/mol  ([1,5] hydrogen shift)
  C/C(Br)=C1/CCOC1N   activation energy 199 kJ/mol, reaction energy -32 kJ/mol
  C=C(C=N)C(C)Br.C=O   activation energy 216 kJ/mol, reaction energy 89 kJ/mol  (loss of formaldehyde)
  C=C/C(C=N)=C(/C)Br.O   activation energy 260 kJ/mol, reaction energy 61 kJ/mol  (loss of water)
  C[C@@]1(Br)OCC[C@@H]1C=N   activation energy 279 kJ/mol, reaction energy -50 kJ/mol